Loss of methane, calculated barrier and reaction energy (gas phase, electronic energies; products apart; closed-shell steps only; machine-learned potential)

barrier, reaction energy in kcal/mol
- CCC1=C(O)[SiH2]C=NNC1 → C.C=C1CNN=C[SiH2]C1=O: 67.4 ± 0.7, 15.6 ± 0.7
- CC/C(C)=C(\N)CF → C.C=C(C)C(=N)CF: 70.2 ± 0.6, 16.6 ± 0.6
- CS/C(=N\O)C1=CNC1C → C.CC1NC=C1C(=S)N=O: 71.0 ± 2.1, 30.0 ± 2.1
- CC(=O)[Si]1(CCO)[SiH2]CS1 → C.O=C1OCC[Si]12[SiH2]CS2: 71.3 ± 0.7, 0.5 ± 0.7
- CC/C(=C\P)NC → C.C=C(C=P)NC: 79.5 ± 0.5, 21.2 ± 0.5
- C/C=C(/C)C(C)(F)NC → C.C=C/C(C)=C(/F)NC: 81.9 ± 0.6, 21.0 ± 0.6
- C[C@@]1(N)[C@H]2[BH2-][NH2+][C@@H]1C2 → C.N=C1[C@H]2[BH2-][NH2+][C@@H]1C2: 84.6 ± 0.6, 13.5 ± 0.6
- CC(C)C(C)(CS)SN → C.CC(C)C1(SN)CS1: 86.8 ± 0.6, 15.1 ± 0.6
- CNCNC(C)C → C.C/C=N\CNC: 87.0 ± 2.1, 15.7 ± 0.5
- CS[C@@]1(F)CCC[C@@]1(C)O → C.CSC1(F)CCCC1=O: 92.2 ± 0.7, 10.4 ± 0.7